Easiest reactions found, calculated (gas phase, electronic energies; products apart; ±0.7 kcal/mol)

product, reaction energy, barrier (kcal/mol)

Reactions of NC(=O)CBc1ccco1
N=C(O)CBc1ccco1	11.8	45.7
N.O=C=CBc1ccco1	21.0	60.9
NC(=O)CBC=C=CC=O	30.1	77.2
CBc1ccco1.N=C=O	15.9	81.2
N=C1CB[C@@H]2OC=C[C@H]2O1	40.9	82.7